Isomers by computed energy, kJ/mol (electronic energies, gas phase; best shapes found; from a machine-learned potential, ±3 kJ/mol)

C=CC(S(C)=O)S(C)(=O)=O < C=CC([S+](C)O)=S(C)(=O)[O-] < C=S1(=O)OCCC1S(C)=O < C=CC(S(C)=O)=S(C)(=O)O
0, 74, 156, 161

C=CC(c1ccco1)S(C)=O < CSOC/C=C\c1ccco1 < CS(=O)C1(c2ccco2)CC1 < C=C/C(=C1/C=CCO1)S(C)=O < [CH2-]/C=C(\c1ccco1)[S+](C)O < C=CC(c1ccco1)[S+]([CH2-])O
0, 6, 8, 37, 85, 123

CC[C@H]1B(C)C[C@H]1F < C=C(F)C(BC)CC < CC[C@H]1B(C)[C@@]1(C)F
0, 16, 77

C=C=C1CCNC1=C=S < C#CC(=C=C=S)CCN < C#CC1(C=C=S)CCN1 < C#C/C(C#CS)=C\CN < NCCC1=C=CSC#C1
0, 81, 91, 100, 200